Computed reactions, easiest found (electronic energies, gas phase; reactants and products apart; closed-shell steps only; machine-learned potential)

Cl[C@H](Br)CC[C@H]1C=N1

| product | reaction energy (kJ/mol) | barrier (kJ/mol) | kind |
|---|---|---|---|
| [C-]#[N+]CCCC(Cl)Br | -89 ± 2 | 177 ± 2 |  |
| N#CCCCC(Cl)Br | -184 ± 2 | 183 ± 9 |  |
| Br.Cl/C=C/CC1C=N1 | 81 ± 3 | 228 ± 2 | loss of hydrogen bromide |
| Br.Cl/C=C\CC1C=N1 | 78 ± 2 | 237 ± 2 | loss of hydrogen bromide |
| Br/C=C/CC1C=N1.Cl | 76 ± 2 | 252 ± 2 | loss of hydrogen chloride |

* * *

C[C@H](NO)[C@@H]1CCC[C@H]1Cl

| product | reaction energy (kJ/mol) | barrier (kJ/mol) | kind |
|---|---|---|---|
| CC(NO)C1=CCCC1.Cl | 72 ± 3 | 218 ± 3 | loss of hydrogen chloride |
| C[C@H](NO)[C@H]1C=CCC1.Cl | 76 ± 3 | 240 ± 3 | loss of hydrogen chloride |
| C[C@H](O)N[C@@H]1CCC[C@H]1Cl | -135 ± 3 | 349 ± 3 |  |
| CN[C@H](O)[C@@H]1CCC[C@H]1Cl | -128 ± 3 | 355 ± 3 |  |

* * *

CPCC(=N)PC=O

| product | reaction energy (kJ/mol) | barrier (kJ/mol) | kind |
|---|---|---|---|
| CPCC(=N)/P=C/O | 15 ± 2 | 203 ± 2 | [1,3] hydrogen shift |
| CP1CC1(N)PC=O | 11 ± 2 | 267 ± 9 |  |
| CPCC(=N)P1CO1 | 0 ± 2 | 277 ± 9 |  |
| CPC.N=C=PC=O | 77 ± 2 | 348 ± 2 |  |
| CPC.N#CPC=O | 25 ± 2 | 418 ± 2 |  |

* * *

S=C(Cl)SN1CCO1

| product | reaction energy (kJ/mol) | barrier (kJ/mol) | kind |
|---|---|---|---|
| C1=NOC1.S=C(S)Cl | 29 ± 2 | 142 ± 2 |  |

* * *

BOC(C)(O)/C(=C/O)OC

| product | reaction energy (kJ/mol) | barrier (kJ/mol) | kind |
|---|---|---|---|
| BO.CO/C(=C\O)C(C)=O | 28 ± 3 | 160 ± 3 |  |
| BO[C@]1(C)O[C@@]1(CO)OC | 40 ± 3 | 246 ± 3 |  |
| BOC(C)=O.CO/C=C\O | 23 ± 3 | 285 ± 3 |  |
| BOC(=C)/C(=C/O)OC.O | 68 ± 3 | 319 ± 3 | loss of water |
| BOC(=O)/C(=C/O)OC.C | 3 ± 3 | 369 ± 3 | loss of methane |

* * *

C=C(P)/N=N/Cl.O=C1CCNN1

| product | reaction energy (kJ/mol) | barrier (kJ/mol) | kind |
|---|---|---|---|
| PC1=NN(Cl)C2(CCNN2)OC1 | -16 ± 4 | 108 ± 4 | [4+2] cycloaddition |
| O=C1NNCC1C/C(P)=N\NCl | -70 ± 4 | 195 ± 4 | addition |
| O=C1CC(C/C(P)=N\NCl)NN1 | -78 ± 4 | 207 ± 9 | addition |

* * *

C=CC1SNC=C1Br

| product | reaction energy (kJ/mol) | barrier (kJ/mol) | kind |
|---|---|---|---|
| C=C/C=C(Br)\C=[NH+]/[S-] | 58 ± 2 | 119 ± 2 | ring opening |
| C[C@H]1[C@H]2SN=C[C@@]12Br | -36 ± 2 | 169 ± 2 |  |
| C=C[C@H]1S[C@@]1(Br)C=N | -3 ± 2 | 185 ± 9 | [1,3] shift of a group |
| C=C/C(S)=C(\Br)C=N | -20 ± 2 | 230 ± 9 |  |
| Brc1cnsc1.C=C | -25 ± 2 | 243 ± 2 | loss of ethylene |
| C=CC(=S)C(Br)C=N | -9 ± 2 | 251 ± 2 |  |

* * *

N/C=C\C1CCCC(=S)C1=O

| product | reaction energy (kJ/mol) | barrier (kJ/mol) | kind |
|---|---|---|---|
| N=C[C@H]1[C@@H]2CCCC(=S)[C@]12O | 48 ± 3 | 96 ± 3 |  |
| O=C1NC=CC1CCCC=S | -21 ± 3 | 276 ± 3 |  |
| CCCC(=S)C(=O)/C=C/C=N | 72 ± 3 | 309 ± 3 |  |

* * *

CC(=O)C(S)CC1CCC1

| product | reaction energy (kJ/mol) | barrier (kJ/mol) | kind |
|---|---|---|---|
| C[C@]1(O)S[C@H]1CC1CCC1 | 36 ± 3 | 151 ± 3 |  |
| C[C@]1(O)S[C@@H]1CC1CCC1 | 37 ± 3 | 154 ± 3 |  |
| C/C(O)=C(/S)CC1CCC1 | 31 ± 3 | 289 ± 3 | [1,3] hydrogen shift |
| CC=O.S=CCC1CCC1 | 122 ± 3 | 328 ± 9 | loss of acetaldehyde |
| C=C=O.SCCC1CCC1 | 125 ± 3 | 395 ± 3 | loss of ketene |

* * *

C[C@@H](C=N)[C@H](C)CCl

| product | reaction energy (kJ/mol) | barrier (kJ/mol) | kind |
|---|---|---|---|
| C/C=C\N.C=CCCl | 114 ± 2 | 236 ± 2 |  |
| C/C=C/N.C=CCCl | 116 ± 2 | 238 ± 2 |  |
| C=C(C)C(C)C=N.Cl | 68 ± 2 | 254 ± 2 | loss of hydrogen chloride |
| C/C=C\Cl.C/C=C\N | 105 ± 2 | 272 ± 2 |  |
| CC(C=N)C(C)(C)Cl | -17 ± 2 | 278 ± 3 |  |
| C/C=C(/C)CCl.C=N | 112 ± 2 | 334 ± 9 |  |
| CCC(C)CCl.[C-]#[NH+] | 98 ± 2 | 363 ± 2 |  |
| C/C(=C\N)C(C)CCl | 0 ± 2 | 395 ± 3 | [1,3] hydrogen shift |
| C[C@@H]1[C@@H](CCl)C[C@@H]1N | 30 ± 2 | 403 ± 2 |  |
| C#N.CCC(C)CCl | 35 ± 2 | 441 ± 2 | loss of hydrogen cyanide |

* * *

C[C@H]1C[C@](O)(Cl)C=CO1

| product | reaction energy (kJ/mol) | barrier (kJ/mol) | kind |
|---|---|---|---|
| CC1CC(=O)C=CO1.Cl | 16 ± 3 | 109 ± 3 | loss of hydrogen chloride |
| C=CCC(O)(Cl)CC=O | 37 ± 3 | 254 ± 3 |  |
| C=CC.O=C/C=C(/O)Cl | 136 ± 3 | 257 ± 3 | retro-[4+2] cycloaddition |
| C=CCC(O)(Cl)/C=C\O | 76 ± 3 | 290 ± 3 |  |

* * *

C=NC1CCC(=S)C1=O

| product | reaction energy (kJ/mol) | barrier (kJ/mol) | kind |
|---|---|---|---|
| C=[NH+]C1CC=C([S-])C1=O | 135 ± 3 | 179 ± 3 | [1,4] hydrogen shift |
| C#N.OC1=CCCC1=S | -18 ± 3 | 181 ± 3 | loss of hydrogen cyanide |
| S=C1CCC2=NCOC12 | -5 ± 3 | 222 ± 3 |  |
| SC1=C2OC=NC2CC1 | -24 ± 3 | 250 ± 9 |  |